Calculated barriers (gas phase, electronic energies; relative to separate molecules; from a machine-learned potential, ±0.7 kcal/mol)

{"reactant": "CBC.CCCO[N+](=O)[O-]", "reactions_kcal_mol": [{"product": "CCCO[NH+]([O-])OB(C)C", "barrier": 22.3, "type": "addition"}]}